[R]COC(=O)OC with ammonia: calculated barriers against R (gas phase, no zero-point energy; reactants and products apart; lowest routes found; machine-learned potential, ±0.7 kcal/mol)

R = methylthio: COC(=O)OCSC.N → CO.CSCOC(N)=O

| R | barrier (kcal/mol) | reaction energy (kcal/mol) |
|---|---|---|
| cyclopropyl | 46.8 | 0.7 |
| methoxy | 46.8 | 1.3 |
| dihydroxyboryl | 50.7 | -0.2 |
| carboxymethyl | 49.1 | 0.4 |
| carboxy | 46.4 | 0.1 |
| methylthio | 46.0 | 1.1 |
| trimethylsilyl | 46.3 | 1.0 |
| fluoro | 43.7 | 0.1 |